Lowest calculated barriers found (gas phase, electronic energies; products apart; closed-shell steps only; ±0.6 kcal/mol)

Reactions of C=C(C)C(N)C#CNN
→ C=C(C)/C(N)=C\[C]NN: reaction energy 0.1 kcal/mol, barrier 53.2 kcal/mol
→ C=C(C)C(N)/C=[C-]/[NH+]=N: reaction energy 16.0 kcal/mol, barrier 62.1 kcal/mol
→ C#CC.NC=C=CNN: reaction energy 30.3 kcal/mol, barrier 68.8 kcal/mol

Reactions of CCC(C)=C=CC(=N)Cl
→ CCC(C)=C=CC#N.Cl: reaction energy 6.3 kcal/mol, barrier 39.7 kcal/mol
→ C/C=C(C)/C=C\C(=N)Cl: reaction energy -7.7 kcal/mol, barrier 64.2 kcal/mol
→ CCC(C)=C=C=C(N)Cl: reaction energy 17.6 kcal/mol, barrier 67.9 kcal/mol
→ C=C(/C=C\C(=N)Cl)CC: reaction energy -5.2 kcal/mol, barrier 71.0 kcal/mol
→ C=C=C(C)CC.N#CCl: reaction energy 27.1 kcal/mol, barrier 102.3 kcal/mol
→ CCC1(C)C=CC(Cl)=N1: reaction energy -24.5 kcal/mol, barrier 106.7 kcal/mol
→ CC1=CC(C(=N)Cl)CC1: reaction energy -26.4 kcal/mol, barrier 107.8 kcal/mol

Reactions of C/C(=C\F)C(CN)OCO
→ C/C(=C\F)C(O)CN.C=O: reaction energy 14.9 kcal/mol, barrier 48.1 kcal/mol
→ C/C(=C\OCO)CF.C=N: reaction energy 24.8 kcal/mol, barrier 56.4 kcal/mol
→ C/C(=C/CN)C(F)OCO: reaction energy -7.5 kcal/mol, barrier 67.7 kcal/mol
→ C[C@H]1[C@H](CN)OCO[C@@H]1F: reaction energy -17.9 kcal/mol, barrier 71.4 kcal/mol
→ C/C(=C\F)[CH-][OH+]CO.C=N: reaction energy 102.9 kcal/mol, barrier 95.5 kcal/mol